Calculated reactions, lowest barriers found (gas phase, electronic energies; relative to separate molecules; ±3 kJ/mol)

# C1=CCC=C1.N#CC/C=C/CCl
→ ClC/C=C/CC1=N[C@@H]2C=C[C@H]1C2: barrier 116 kJ/mol, energy change -14 kJ/mol  ([4+2] cycloaddition)
→ N#CCC(CCCl)C1C=CC=C1: barrier 128 kJ/mol, energy change -105 kJ/mol  (addition)

# C=CO.CS(=O)(=O)/C=C/CCl
→ CS(=O)(=O)CC(CCl)CC=O: barrier 97 kJ/mol, energy change -153 kJ/mol  (addition)
→ CS1(=O)=CC(CCl)CC(O)O1: barrier 147 kJ/mol, energy change 29 kJ/mol  ([4+2] cycloaddition)
→ CS(=O)(O)(/C=C/CCl)CC=O: barrier 191 kJ/mol, energy change 181 kJ/mol  (addition)
→ C=C(O)C(C=S(C)(=O)O)CCl: barrier 241 kJ/mol, energy change 69 kJ/mol  (addition)